Easiest reactions found, calculated (gas phase, no zero-point energy; products apart)

# CCC(=O)CC(O)C=O
  CCC1=C[C@@H](O)[C@@H](O)O1   barrier 47.4 ± 0.4 kcal/mol   energy change 3.8 ± 0.4 kcal/mol
  CCC1(O)CC(O)=CO1   barrier 49.4 ± 0.4 kcal/mol   energy change 8.6 ± 0.4 kcal/mol
  CCC(=O)C[C@@H]1O[C@@H]1O   barrier 56.8 ± 0.4 kcal/mol   energy change 18.0 ± 0.4 kcal/mol
  CCC(=O)/C=C/C=O.O   barrier 61.3 ± 0.4 kcal/mol   energy change 13.7 ± 0.4 kcal/mol  (loss of water)
  CC[C@@H]1C[C@@H](O)C(=O)O1   barrier 62.5 ± 0.4 kcal/mol   energy change -14.9 ± 0.4 kcal/mol
  CCC(=O)C/C(O)=C\O   barrier 77.3 ± 0.4 kcal/mol   energy change 8.2 ± 0.4 kcal/mol  ([1,3] hydrogen shift)
  CC/C(O)=C/C(O)C=O   barrier 77.3 ± 0.4 kcal/mol   energy change 12.2 ± 0.4 kcal/mol  ([1,3] hydrogen shift)
  CCC(C)=O.O=CC=O   barrier 96.8 ± 0.4 kcal/mol   energy change 21.9 ± 0.4 kcal/mol


# CP(C)CC(=O)CC(O)Cl
  CP(C)CC(=O)CC=O.Cl   barrier 39.0 ± 0.7 kcal/mol   energy change 15.6 ± 0.7 kcal/mol  (loss of hydrogen chloride)
  C=C(O)CP(C)C.O=CCl   barrier 40.7 ± 0.7 kcal/mol   energy change 26.6 ± 0.7 kcal/mol
  CP(C)CC(=O)/C=C/O.Cl   barrier 47.3 ± 0.7 kcal/mol   energy change 18.4 ± 0.7 kcal/mol  (loss of hydrogen chloride)
  C=C(O)CC(O)Cl.C=PC   barrier 54.0 ± 0.7 kcal/mol   energy change 43.6 ± 0.7 kcal/mol
  CP(C)/C=C(\O)CC(O)Cl   barrier 68.5 ± 0.7 kcal/mol   energy change 9.1 ± 0.7 kcal/mol  ([1,3] hydrogen shift)
  CP(C)C/C(O)=C\C(O)Cl   barrier 71.9 ± 0.7 kcal/mol   energy change 14.8 ± 0.7 kcal/mol  ([1,3] hydrogen shift)
  CC(=O)CP(C)C.O=CCl   barrier 95.0 ± 0.7 kcal/mol   energy change 14.4 ± 0.7 kcal/mol


# CSCC(=O)CC(O)OC(F)(F)F
  CSCC(=O)CC=O.OC(F)(F)F   barrier 45.1 ± 0.9 kcal/mol   energy change 14.2 ± 0.9 kcal/mol
  C=C(O)CC(O)OC(F)(F)F.C=S   barrier 50.3 ± 0.9 kcal/mol   energy change 38.2 ± 0.9 kcal/mol
  CSCC(=O)/C=C/O.OC(F)(F)F   barrier 54.4 ± 0.9 kcal/mol   energy change 18.0 ± 0.9 kcal/mol
  CS/C=C(/O)CC(O)OC(F)(F)F   barrier 69.6 ± 0.9 kcal/mol   energy change 12.0 ± 0.9 kcal/mol  ([1,3] hydrogen shift)


# CC(=O)OC(O)CC(=O)Cc1ccncc1
  CC(=O)O.O=CCC(=O)Cc1ccncc1   barrier 20.9 ± 1.1 kcal/mol   energy change 15.0 ± 1.1 kcal/mol  (loss of acetic acid)
  C=C1C=CN=CC1.CC(=O)OC(O)C=C=O   barrier 82.5 ± 1.1 kcal/mol   energy change 61.8 ± 1.1 kcal/mol


# CC(=O)CC(O)NC(C)=O
  CC(=N)O.CC(=O)CC=O   barrier 28.7 ± 0.7 kcal/mol   energy change 30.9 ± 0.7 kcal/mol
  CC(=O)CC([OH2+])/N=C(/C)[O-]   barrier 56.4 ± 0.7 kcal/mol   energy change 52.5 ± 0.7 kcal/mol  ([1,3] hydrogen shift)
  CC(=O)N1[C@@H](O)C[C@]1(C)O   barrier 58.1 ± 0.7 kcal/mol   energy change 16.3 ± 0.7 kcal/mol
  CC(=O)C/C=N/C(C)=O.O   barrier 62.8 ± 0.7 kcal/mol   energy change 27.1 ± 0.7 kcal/mol  (loss of water)
  CC(=O)NC(O)/C=C(/C)O   barrier 71.2 ± 0.7 kcal/mol   energy change 12.7 ± 0.7 kcal/mol  ([1,3] hydrogen shift)


# C[Si](C)(C)CC(=O)CC(O)CO
  C=C(O)C[Si](C)(C)C.O=CCO   barrier 43.2 ± 0.8 kcal/mol   energy change 31.0 ± 0.8 kcal/mol
  C[Si](C)(C)C[C@@]1(O)C[C@H](O)CO1   barrier 46.9 ± 0.8 kcal/mol   energy change 0.5 ± 0.8 kcal/mol
  C[Si](C)(C)/C=C(\O)CC(O)CO   barrier 71.6 ± 0.8 kcal/mol   energy change 12.3 ± 0.8 kcal/mol  ([1,3] hydrogen shift)
  C[Si](C)(C)C/C(O)=C/C(O)CO   barrier 74.6 ± 0.8 kcal/mol   energy change 12.8 ± 0.8 kcal/mol  ([1,3] hydrogen shift)
  C=CCO.C[Si](C)(C)CC(=O)O   barrier 77.0 ± 0.8 kcal/mol   energy change 11.3 ± 0.8 kcal/mol
  C[Si](C)(C)CC(=O)C/C=C/O.O   barrier 81.2 ± 0.8 kcal/mol   energy change 16.4 ± 0.8 kcal/mol  (loss of water)


# CN(C)CC(=O)CC(O)Cl
  C=C(O)CN(C)C.O=CCl   barrier 39.3 ± 0.7 kcal/mol   energy change 21.8 ± 0.7 kcal/mol
  CN(C)CC(=O)CC=O.Cl   barrier 39.7 ± 0.7 kcal/mol   energy change 15.1 ± 0.7 kcal/mol  (loss of hydrogen chloride)
  CN(C)CC(=O)/C=C/O.Cl   barrier 48.0 ± 0.7 kcal/mol   energy change 18.4 ± 0.7 kcal/mol  (loss of hydrogen chloride)
  CN(C)C/C(O)=C/C(O)Cl   barrier 65.6 ± 0.7 kcal/mol   energy change 8.6 ± 0.7 kcal/mol
  CN1CO[C@@H](C[C@H](O)Cl)C1   barrier 68.4 ± 0.7 kcal/mol   energy change 2.3 ± 0.7 kcal/mol
  CN(C)CC(=O)/C=C/Cl.O   barrier 70.6 ± 0.7 kcal/mol   energy change 18.4 ± 0.7 kcal/mol  (loss of water)
  CC(=O)CN(C)C.O=CCl   barrier 94.2 ± 0.7 kcal/mol   energy change 14.0 ± 0.7 kcal/mol


# CN(C)CC(=O)CC(O)[N+](=O)[O-]
  CN(C)CC(=O)CC=O.O=NO   barrier 29.8 ± 0.8 kcal/mol   energy change 13.2 ± 0.8 kcal/mol
  CN(C)CC(=O)CC(O)ON=O   barrier 55.3 ± 0.8 kcal/mol   energy change -2.7 ± 0.8 kcal/mol  ([1,2] shift of a group)
  CN(C)CC(=O)C/C(O)=[N+](/[O-])O   barrier 68.3 ± 0.8 kcal/mol   energy change 11.7 ± 0.9 kcal/mol  ([1,3] hydrogen shift)